Lowest calculated barriers found (electronic energies, gas phase; products apart; ±0.4 kcal/mol)

From ON1C(=S)C1S
- O/N=C(\[S-])C=[SH+]: activation energy 0.8 kcal/mol; reaction energy -19.1 kcal/mol
- O/N=C(\S)C=S: activation energy 3.4 kcal/mol; reaction energy -36.0 kcal/mol
- O/N=C1\SC1S: activation energy 10.3 kcal/mol; reaction energy -19.8 kcal/mol
- O.S=CC1=NS1: activation energy 42.4 kcal/mol; reaction energy -19.8 kcal/mol